Calculated barriers (gas phase, electronic energies; relative to separate molecules; closed-shell steps only)

Reactions of C#CC(N)=O.C=CO
* C#CC(N)(O)CC=O, activation energy 107 ± 2 kJ/mol
* C=C(O)C=C=C(N)O, activation energy 210 ± 3 kJ/mol
* C#CC(N)OCC=O, activation energy 264 ± 2 kJ/mol


Reactions of C#CCC(C)=O.S
* C#CCC(C)(O)S, activation energy 158 ± 2 kJ/mol
* C=C(S)CC(C)=O, activation energy 205 ± 2 kJ/mol
* CC(=O)C/C=C/S, activation energy 233 ± 2 kJ/mol
* CC1(S)CC=CO1, activation energy 246 ± 2 kJ/mol


Reactions of N#CN1OCCC1=O
* N#COC1=NOCC1, activation energy 279 ± 2 kJ/mol
* O=C1CCON=C=N1, activation energy 292 ± 2 kJ/mol
* N=C=NOCC=C=O, activation energy 312 ± 2 kJ/mol
* N#CN1OCC=C1O, activation energy 338 ± 2 kJ/mol


Reactions of C#CC#N.C=C/C=C/OC
* COC1C=CCC=C1C#N, activation energy 73 ± 3 kJ/mol
* COC1C=CCC(C#N)=C1, activation energy 85 ± 3 kJ/mol
* C#CC1=NCC=CC1OC, activation energy 128 ± 3 kJ/mol
* C=C[C@@H]1C=C=C=N[C@H]1OC, activation energy 142 ± 3 kJ/mol
* CO/C=C/C1C=C=C=NC1, activation energy 187 ± 3 kJ/mol


Reactions of CC(=C=S)CCl
* C=C(C)C(=S)Cl, activation energy 174 ± 2 kJ/mol
* CC1=C(CCl)S1, activation energy 248 ± 9 kJ/mol
* CC#CSCCl, activation energy 297 ± 2 kJ/mol
* CC1=C(S)C1Cl, activation energy 317 ± 2 kJ/mol
* SC1=C(CCl)C1, activation energy 337 ± 2 kJ/mol


Reactions of BC.C#CCC
* CB/C=C/CC, activation energy -13 ± 2 kJ/mol
* C=C(BC)CC, activation energy -7 ± 2 kJ/mol
* B/C(=C\C)CC, activation energy 62 ± 2 kJ/mol
* B/C=C(\C)CC, activation energy 63 ± 2 kJ/mol
* BCCC#C.C, activation energy 139 ± 2 kJ/mol
* B/C=C(/C)CC, activation energy 166 ± 2 kJ/mol


Reactions of O=C(F)CCC(=O)OC(F)(F)F
* O=C(F)CCC(=O)F.O=C(F)F, activation energy 198 ± 4 kJ/mol
* OC1(OC(F)(F)F)CC=C(F)O1, activation energy 250 ± 4 kJ/mol
* OC1(F)CC=C(OC(F)(F)F)O1, activation energy 256 ± 4 kJ/mol
* F.O=C=CCC(=O)OC(F)(F)F, activation energy 273 ± 4 kJ/mol


Reactions of COCC(C)(Br)CNO
* Br.CO/C=C(\C)CNO, activation energy 193 ± 3 kJ/mol
* COC(C)(CBr)CNO, activation energy 213 ± 3 kJ/mol
* COCC(C)(Br)C=N.O, activation energy 251 ± 3 kJ/mol
* C=NO.COCC(C)Br, activation energy 360 ± 9 kJ/mol
* COCC(C)(C)Br.N=O, activation energy 476 ± 3 kJ/mol


Reactions of O=C=C1CNOC(=C=O)N1
* O=C=C1CNOC=N1.[C-]#[O+], activation energy 260 ± 3 kJ/mol


Reactions of C#CC(=O)CCC(=O)C(F)F
* C#CC1=CCC(O)(C(F)F)O1, activation energy 190 ± 3 kJ/mol
* C#CC1(O)CC=C(C(F)F)O1, activation energy 193 ± 3 kJ/mol
* C#CC1(O)CCC(=C(F)F)O1, activation energy 237 ± 3 kJ/mol
* C=C1C(=O)CCC(=O)C1(F)F, activation energy 264 ± 9 kJ/mol


Reactions of C#CSC.NO
* CS/C=C/ON, activation energy 177 ± 2 kJ/mol


Reactions of C#COC(C)=O.FB(F)F
* C#COB(F)F.CC(=O)F, activation energy 74 ± 3 kJ/mol
* CC(=O)O/C(F)=C/B(F)F, activation energy 97 ± 3 kJ/mol
* CC(=O)OC#CB(F)F.F, activation energy 182 ± 3 kJ/mol